Computed activation energies (gas phase, no zero-point energy; relative to the pair in contact; machine-learned potential)

product, barrier (kJ/mol)

Reactions of C=CC=C=O.C=[N+]([O-])[O-]
O=[N+]([O-])CC1C=C([O-])C1	113 ± 3

Reactions of C=[N+]([O-])[O-].COC(=O)c1ccccn1
COC(=O)C1(C[N+](=O)[O-])C=CC=C[N-]1	69 ± 4  (addition)
CO/C([O-])=C1/C=CC(C[N+](=O)[O-])C=N1	74 ± 4  (addition)
O=N[O-].[CH2-][O+](C)C(=O)c1ccccn1	348 ± 9  (substitution at carbon)